[R]CC(=O)C=C with ethanol (addition): computed barriers for 6 substituents R (electronic energies, gas phase; relative to separate molecules; lowest routes found; machine-learned potential)

R = methylsulfinyl: C=CC(=O)CS(C)=O.CCO → CCOC(C)C(=O)CS(C)=O

| R | barrier (kJ/mol) | reaction energy (kJ/mol) |
|---|---|---|
| ethynyl | 223 ± 2 | -75 ± 2 |
| propargyl | 223 ± 2 | -73 ± 2 |
| methyl | 224 ± 2 | -67 ± 2 |
| fluoro | 229 ± 3 | -70 ± 3 |
| oxiranyl | 224 ± 2 | -69 ± 2 |
| methylsulfinyl | 229 ± 3 | -67 ± 3 |